Calculated relative energies of isomers, kcal/mol (gas phase, electronic energies; best shapes found; from a machine-learned potential, ±0.6 kcal/mol)

isomer,energy
CC1(C(N)=O)CCNC1,0.0
C=NCC(C)(C)C(N)=O,12.8
CC1(C(=N)O)CCNC1,14.2
C=NCCC(C)C(N)=O,14.9
C[C@]12CCN(C1)[C@]2(N)O,38.8

isomer,energy
COC1=NCC(C#N)=C1N,0.0
COc1[nH]cc(C#N)c1N,6.0
COC1=C(N)C(C#N)C=N1,22.5
COC1=NCC(=C=N)C1=N,29.6

isomer,energy
CC(C)(C)NC(=O)NCF,0.0
CC(C)(C)/N=C(/O)NCF,18.8
CC(C)(C)NC(=N)OCF,23.2
CC1(C)COC(NCF)N1,28.0
CC(C)(C)[NH2+]/C([O-])=N/CF,29.7
CC1(C)CC(O)(NCF)N1,31.0

isomer,energy
C=[NH+]C1=C[N-]C=CC1,0.0
CNC1=C=NC=CC1,25.9
C/C=C\N=C=C=NC,27.8
CNC1=CCC=N[C]1,33.2
C/N=C1/[C]N=CCC1,34.9
CNC1=C2N=CC2C1,50.7